Computed reactions and their energies (electronic energies, gas phase; relative to separate molecules; products apart, ions in contact; closed-shell steps only; from a machine-learned potential, ±0.5 kcal/mol)

COC[NH+]=C=NCCF
→ C=O.C[NH+]=C=NCCF: ΔE = 2 kcal/mol
→ C=O.CN(C#[NH+])CCF: ΔE = 5 kcal/mol
→ C[O+](C)N(C#N)CCF: ΔE = 69 kcal/mol
→ CO[C][NH+]=C=NCCF.[H][H]: ΔE = 69 kcal/mol

* * *

C=C(N)C(N)=S.ClC1CC=CC1
→ C=C(N)[C@H](N)S[C@@H]1C=C[C@@H](Cl)C1: ΔE = -1 kcal/mol

* * *

O=C=C1C(O)CC1(O)O
→ O=C(O)CC(O)C#CO: ΔE = 0 kcal/mol
→ O=C=CC(O)CC(=O)O: ΔE = -30 kcal/mol
→ O=CCC(O)(O)C#CO: ΔE = 18 kcal/mol
→ O.O=C=C1C(=O)CC1O: ΔE = 1 kcal/mol
→ O=C=CC(O)(O)CC=O: ΔE = -16 kcal/mol
→ CC(O)C(=C=O)C(=O)O: ΔE = -38 kcal/mol
→ CC(O)(O)C(=C=O)C=O: ΔE = -23 kcal/mol

* * *

[O-]/C(F)=C\[SiH3]
→ F.[O-]C#C[SiH3]: ΔE = 4 kcal/mol

* * *

FC1N=CNO1.PCC/C=C\S
→ F[C@H]1N[C@H]([C@@H](C=S)CCP)NO1: ΔE = -14 kcal/mol
→ FC1=N[C@H]([C@@H](CS)CCP)NO1: ΔE = -19 kcal/mol

* * *

NCC1(Cl)CCSC1
→ Cl.NCC1=CCSC1: ΔE = 19 kcal/mol
→ Cl.N/C=C1\CCSC1: ΔE = 17 kcal/mol
→ Cl.NCC1=CSCC1: ΔE = 19 kcal/mol
→ C=CC(Cl)(CN)CS: ΔE = 20 kcal/mol
→ CCC(Cl)(C=S)CN: ΔE = 18 kcal/mol
→ C=N.ClC1CCSC1: ΔE = 25 kcal/mol

* * *

CC(=O)CC#N.CC1C=NPO1
→ CC(=O)CC(=N)N1C=C(C)OP1: ΔE = -14 kcal/mol

* * *

COC[C@H](C=O)[C@H](C)C=O
→ COCC1=CO[C@@H](O)[C@H]1C: ΔE = 0 kcal/mol
→ COC[C@H]1C(C)=CO[C@H]1O: ΔE = 0 kcal/mol
→ C=O.CO/C=C/C(C)C=O: ΔE = 27 kcal/mol
→ COC/C(=C\O)C(C)C=O: ΔE = 5 kcal/mol
→ COCC(C=O)/C(C)=C\O: ΔE = 5 kcal/mol
→ C=O.CO/C=C\C(C)C=O: ΔE = 28 kcal/mol
→ C=CC(C=O)COC.C=O: ΔE = 33 kcal/mol